Calculated reaction energies (gas phase, electronic energies; reactants and products apart; closed-shell steps only; machine-learned potential)

reactant: CC(N)(F)SC=O
product: CC(=N)F.OC=S
reaction energy: +57 ± 2 kJ/mol

reactant: CC(N)(F)SC=O
product: CC(N)=S.F.[C-]#[O+]
reaction energy: +14 ± 2 kJ/mol

reactant: CC(N)(F)SC=O
product: CC(=N)F.O=CS
reaction energy: +53 ± 2 kJ/mol

reactant: CC(N)(F)SC=O
product: C[C@]1(F)N[C@H](O)S1
reaction energy: +36 ± 2 kJ/mol

reactant: C=C(/C=N/C)P(C)C(S)(Cl)Cl
product: C=C1C(NC)SC(Cl)(Cl)P1C
reaction energy: -57 ± 3 kJ/mol

reactant: C=C(/C=N/C)P(C)C(S)(Cl)Cl
product: C/N=C/C(C)=P1(C)SC1(Cl)Cl
reaction energy: +51 ± 3 kJ/mol

reactant: C=C(/C=N/C)P(C)C(S)(Cl)Cl
product: C=C(/C=N/C)P(C)C(=S)Cl.Cl
reaction energy: +9 ± 3 kJ/mol

reactant: C=C(/C=N/C)P(C)C(S)(Cl)Cl
product: C/N=C/C1CSC(Cl)(Cl)P1C
reaction energy: -80 ± 3 kJ/mol

reactant: C=C(C)/C=N/Cl.CC(Cl)c1nc(=O)oo1
product: CC1=CN(Cl)[C@]2([C@H](C)Cl)OOC(=O)N2C1
reaction energy: -70 ± 4 kJ/mol

reactant: C=C(C)/C=N/Cl.CC(Cl)c1nc(=O)oo1
product: CC1=CN(Cl)[C@]2(N=C([C@H](C)Cl)OO2)OC1
reaction energy: +15 ± 4 kJ/mol

reactant: C=C(C)/C=N/Cl.CC(Cl)c1nc(=O)oo1
product: C=C(/C=N/Cl)C[C@]1(O)N=C([C@@H](C)Cl)OO1
reaction energy: -9 ± 4 kJ/mol

reactant: C=C(C)/C=N/Cl.CC(Cl)c1nc(=O)oo1
product: C/C(=C/NCl)CCC(Cl)c1nc(=O)oo1
reaction energy: -46 ± 4 kJ/mol

reactant: C=C(C)/C=N/Cl.CC(Cl)c1nc(=O)oo1
product: C[C@H](/C=N/Cl)C[C@@](C)(Cl)c1nc(=O)oo1
reaction energy: -83 ± 4 kJ/mol

reactant: C=C[C@]1(Br)C(C)=C[C@H]1C
product: C=C/C(Br)=C(C)\C=C/C
reaction energy: -29 ± 3 kJ/mol

reactant: CCSC1=CN1
product: CCSC=C=N
reaction energy: -195 ± 2 kJ/mol

reactant: CCSC1=CN1
product: C=C.S=C1CN1
reaction energy: -44 ± 2 kJ/mol

reactant: CC1(N=O)C=CC1
product: C=C/C=C(/C)N=O
reaction energy: -62 ± 2 kJ/mol

reactant: CC1(N=O)C=CC1
product: CC1=CC(N=O)C1
reaction energy: -7 ± 2 kJ/mol

reactant: CC1(N=O)C=CC1
product: C=C/C=C(\C)N=O
reaction energy: -66 ± 2 kJ/mol

reactant: CC1(N=O)C=CC1
product: C[C@]12C=C[C@H]1N2O
reaction energy: +81 ± 2 kJ/mol

reactant: CC1(N=O)C=CC1
product: C=C1C=CC1.N=O
reaction energy: +126 ± 2 kJ/mol

reactant: C1CC2(CN2)N1.CBC1=CCN1
product: C[BH-]1C2C(N3CC34CCN4)C[NH+]12
reaction energy: -121 ± 4 kJ/mol

reactant: C=C(C)/C(=N\NC)OC
product: C/N=N\C(OC)=C(C)C
reaction energy: +60 ± 3 kJ/mol

reactant: C=CO[C@H](C)[C@@H](C)CC
product: C=CC(C)CC.CC=O
reaction energy: +35 ± 2 kJ/mol

reactant: C=CO[C@H](C)[C@@H](C)CC
product: C/C=C(\C)CC.CC=O
reaction energy: +26 ± 2 kJ/mol

reactant: C=CO[C@H](C)[C@@H](C)CC
product: C=CC(C)CC.C=CO
reaction energy: +74 ± 2 kJ/mol

reactant: C=CO[C@H](C)[C@@H](C)CC
product: CC[C@H](C)[C@@H](C)CC=O
reaction energy: -58 ± 2 kJ/mol

reactant: C=CO[C@H](C)[C@@H](C)CC
product: C#C.CC[C@H](C)[C@@H](C)O
reaction energy: +142 ± 2 kJ/mol

reactant: CN(CN)CS
product: C[NH+](CN)C[S-]
reaction energy: +74 ± 2 kJ/mol

reactant: CN(CN)CS
product: C=N.CNCS
reaction energy: +89 ± 2 kJ/mol

reactant: CC(=O)C1=CCCO1
product: CC(=O)C(=O)C1CC1
reaction energy: +16 ± 1 kJ/mol

reactant: CC(=O)C1=CCCO1
product: C/C=C\C(=O)C(C)=O
reaction energy: -2 ± 1 kJ/mol

reactant: CC(=O)C1=CCCO1
product: O=C1C[C@H]2CCO[C@@H]12
reaction energy: +39 ± 1 kJ/mol

reactant: C=C[C@H]1N[C@@H](C)[C@]1(N)O
product: C/C=C\NC(C)C(=N)O
reaction energy: -71 ± 3 kJ/mol

reactant: C=C[C@H]1N[C@@H](C)[C@]1(N)O
product: C/C=C/NC(C)C(N)=O
reaction energy: -125 ± 3 kJ/mol

reactant: C=C[C@H]1N[C@@H](C)[C@]1(N)O
product: C/C=C/NC(C)C(=N)O
reaction energy: -68 ± 3 kJ/mol

reactant: C=C[C@H]1N[C@@H](C)[C@]1(N)O
product: C=C[C@H]1N[C@@H](C)C1=N.O
reaction energy: +65 ± 3 kJ/mol

reactant: C=C[C@H]1N[C@@H](C)[C@]1(N)O
product: C=CC(NCC)C(N)=O
reaction energy: -101 ± 3 kJ/mol